Isomers by computed energy, kJ/mol (gas phase, electronic energies; best shapes found; machine-learned potential, ±2 kJ/mol)

| isomer | energy |
|---|---|
| C=C(C)/C=C\C(=C)Cl | 0 |
| CC(C)=C1C=C(Cl)C1 | 12 |
| C=C(Cl)C=C=C(C)C | 30 |
| C=C(C)C1=CC1(C)Cl | 85 |